Calculated reactions, lowest barriers found (gas phase, electronic energies; products apart; from a machine-learned potential, ±0.8 kcal/mol)

**CCNOC(=O)C(C=N)PO**
1. CCNOC(=O)/C=C\N.O=P; Ea = 31 kcal/mol; ΔE 22 kcal/mol
2. CC=N.N=CC(PO)C(=O)O; Ea = 44 kcal/mol; ΔE -21 kcal/mol
3. C1CN1.N=CC(PO)C(=O)O; Ea = 63 kcal/mol; ΔE 0 kcal/mol